Isomers, calculated energies in kJ/mol (electronic energies, gas phase; best shapes found; machine-learned potential)

| isomer | energy |
|---|---|
| CCC(C)(P)C=N | 0 |
| CCC(C)PC=N | 4 ± 2 |
| CC[C@@]1(C)P[C@@H]1N | 6 ± 2 |
| CC/C(C)=P/CN | 18 ± 2 |

| isomer | energy |
|---|---|
| CC(C=O)/N=C(\O)F | 0 |
| CC(C=O)N(F)C=O | 194 ± 2 |
| CC1=NC(OF)OC1 | 326 ± 2 |
| CC(C=O)/N=C/OF | 382 ± 2 |

| isomer | energy |
|---|---|
| CC1=CCC(F)/C1=C(/C)N | 0 |
| C=C(N)C1=C(C)CCC1F | 5 ± 3 |
| C=C1CCC(F)/C1=C(/C)N | 11 ± 3 |
| C[C@@]12CC[C@@H](F)C1=C(N)C2 | 93 ± 3 |

| isomer | energy |
|---|---|
| C=C1OCC/C1=C/O | 0 |
| C=C(C=C=O)OCC | 33 ± 1 |
| CCOC(C)=C=C=O | 46 ± 2 |
| C=C(C#CO)OCC | 176 ± 1 |

| isomer | energy |
|---|---|
| CCC#CC(C)(C)CF | 0 |
| CC/C(F)=C1/CC1(C)C | 11 ± 3 |
| CC(C)(C=C1CC1)CF | 34 ± 3 |

| isomer | energy |
|---|---|
| CC1=C[C@@H](F)N(C)[C@@H](C)S1 | 0 |
| CCS/C(C)=C\C(F)=N\C | 31 ± 3 |
| CCN(C)/C(F)=C\C(C)=S | 58 ± 3 |
| CCN(C)C(F)=C=C(C)S | 152 ± 3 |
| C[CH-]/[N+](C)=C(F)\C=C(\C)S | 202 ± 3 |